Addition, calculated barrier and reaction energy (gas phase, no zero-point energy; relative to separate molecules; closed-shell steps only; machine-learned potential)

barrier, reaction energy in kcal/mol
C=C/C=C/N(C)C.C=P → C=CC(CN(C)C)P=C: 36.6 ± 0.7, -17.3 ± 0.6
C=CC/C=C\C.CN → C/C=C\CCCNC: 51.3 ± 0.6, -18.4 ± 0.6
C=C(C)C(C)(C)C.CO → COC(C)(C)C(C)(C)C: 47.5 ± 0.4, -15.8 ± 0.4
C=C(C)CF.c1cc[nH]c1 → C=C(CF)CC1C=CCN1: 65.3 ± 2.1, 5.8 ± 0.7
C/C=C/c1ccccc1.CS → C/C=C/C1=CC=CCC1SC: 62.7 ± 2.1, 9.0 ± 0.8
C#N.C/C=C/SC → C/C=C(\C=N)SC: 89.7 ± 0.5, -10.8 ± 0.5
C=C(C)c1ccccc1.S → CC(C)=C1C=CC=CC1S: 36.8 ± 2.1, 9.6 ± 0.7
Br.C=C/C=C/CF → CC(Br)/C=C/CF: 30.5 ± 0.6, -19.2 ± 0.5
Br.C#CC/C=C/C=C → C=C/C=C/CC(=C)Br: 51.9 ± 0.6, -32.6 ± 0.6
C/C=C/c1ccco1.[SiH4] → CC([SiH3])/C=C1\CC=CO1: 41.0 ± 0.6, -8.7 ± 0.6